Lowest calculated barriers found (gas phase, electronic energies; products apart; closed-shell steps only; from a machine-learned potential)

reaction, barrier, reaction energy (kJ/mol)
CS(=O)CC(=O)OC(=O)Cc1ccncc1>>C[S+](O)/C=C(/[O-])OC(=O)Cc1ccncc1  185 ± 5  +54 ± 5
CS(=O)CC(=O)OC(=O)Cc1ccncc1>>[CH2-][S+](O)CC(=O)OC(=O)Cc1ccncc1  220 ± 5  +125 ± 5
OCCC1(Cl)OCC=NO1>>Cl.OC/C=C1\OCC=NO1  136 ± 3  +108 ± 3
OCCC1(Cl)OCC=NO1>>C=CN=O.O=C(Cl)CCO  198 ± 3  +104 ± 3
OCCC1(Cl)OCC=NO1>>O=C(CCO)O/N=C\CCl  251 ± 3  -44 ± 3
OCCC1(Cl)OCC=NO1>>OC/C=N\O/C(Cl)=C/CO  316 ± 3  +90 ± 3
OCCC1(Cl)OCC=NO1>>C=O.CC1(Cl)OCC=NO1  403 ± 3  +76 ± 3
OCCC1(Cl)OCC=NO1>>OC[C@H]1[C@H]2CO[C@]1(Cl)ON2  454 ± 3  +26 ± 3
CBCC(C)CO>>C=C(C)CBC.O  308 ± 2  +37 ± 2
CBCC(C)CO>>CBC(O)C(C)C  314 ± 2  +5 ± 2
CBCC(C)CO>>C=O.CBCCC  385 ± 2  +83 ± 2
CBCC(C)CO>>CBCC(O)CC  428 ± 2  -12 ± 2
C[C@]1(O)CC/C(=N\O)[C@@H]1Cl>>CC(=O)CC/C(=C\Cl)NO  238 ± 3  +74 ± 3
C[C@]1(O)CC/C(=N\O)[C@@H]1Cl>>C[C@]1(O)CC/C(=[NH+]\[O-])[C@@H]1Cl  239 ± 3  +46 ± 3
C[C@]1(O)CC/C(=N\O)[C@@H]1Cl>>CC1(O)C=C(N=O)CC1.Cl  263 ± 9  +139 ± 3
C[C@]1(O)CC/C(=N\O)[C@@H]1Cl>>C=C1CC/C(=N\O)C1Cl.O  290 ± 3  +73 ± 3
C[C@]1(O)CC/C(=N\O)[C@@H]1Cl>>CC1(O)CCC(NO)=C1Cl  325 ± 3  +46 ± 3
C[C@]1(O)CC/C(=N\O)[C@@H]1Cl>>CC/C(=N\O)C(Cl)C(C)=O  357 ± 3  +30 ± 3
C[C@]1(O)CC/C(=N\O)[C@@H]1Cl>>CC(=O)CC/C(CCl)=N\O  362 ± 3  +13 ± 3